Isomers by computed energy, eV (gas phase, electronic energies; best shapes found; from a machine-learned potential, ±0.03 eV)

CNC(=O)/C(C)=C\CC=S < C/N=C1\OC(S)CC=C1C < C/N=C/C(C)=C\CC(=O)S < C/N=C1\O[C@@H]2C[C@@H](S2)[C@@H]1C < CN=C=C(C)CCC(=O)S < C/N=C(O)/C(C)=C\CC=S < C/C=C(C)\C(=N\C)OC=S < C=CC(C)/C(=N/C)OC=S
0.00, 0.05, 0.21, 0.32, 0.61, 0.66, 0.87, 0.94

CCC(=C=C=O)NCN < CCC(=C=CO)NC=N < CC/C(C#C[O-])=N/C[NH3+]
0.00, 0.47, 1.19

O=C(Cl)C1(F)SCS1 < O=C(Cl)C(F)SC=S < O/C(Cl)=C(/F)SC=S < FC1=C(Cl)OSCS1
0.00, 0.09, 0.77, 1.15

CO[C@@]1(N)C=CC[C@H](Cl)O1 < COC(=N)/C=C\CC(O)Cl < C=CCC(Cl)OC(=N)OC
0.00, 0.13, 0.34